Partners for C[Si](C)(C)c1ccco1: lowest calculated barriers found (gas phase, electronic energies; reactants and products apart; closed-shell steps only; machine-learned potential, ±3 kJ/mol)

| partner | products | barrier (kJ/mol) | reaction energy (kJ/mol) |
|---|---|---|---|
| ozone | C[Si](C)(C)[C@]12OC=C[C@H]1OOO2 | 9 | -186 |
| phosphaethene | C[Si](C)(C)[C@]12C=C[C@H](CP1)O2 | 39 | -75 |
| dimethylborane | CB(C)C1C=C([Si](C)(C)C)OC1 | 53 | -60 |
| hydrogen bromide | C[Si](C)(C)C1(Br)C=CCO1 | 77 | -4 |
| methyl vinyl ether | CO[C@H]1C[C@H]2C=C[C@]1([Si](C)(C)C)O2 | 117 | -22 |
| hydroxyborane | C[Si](C)(C)C1=CCC(BO)O1 | 125 | -62 |
| formic acid | C[Si](C)(C)C1(OC=O)CC=CO1 | 145 | 26 |
| hydrogen sulfide | C[Si](C)(C)C1(S)C=CCO1 | 153 | 10 |
| acetic acid | CC(=O)OC1([Si](C)(C)C)CC=CO1 | 160 | 26 |
| hydroxylamine | C[Si](C)(C)ON.c1ccoc1 | 198 | -84 |